Calculated reactions (gas phase, no zero-point energy; closed-shell steps only; machine-learned potential)

Start: C=C1[C@H](N)N[C@@H]2O[C@H]1[C@@H]2F

| product | barrier (kcal/mol) | kind |
|---|---|---|
| C=C(C=O)C(N)N/C=C\F | 41.6 ± 0.7 |  |
| C=C1C=N[C@@H]2O[C@H]1[C@@H]2F.N | 48.6 ± 0.7 | loss of ammonia |
| C=C1[C@H](N)N=C[C@@H](F)[C@@H]1O | 59.3 ± 0.7 |  |
| C=C(C=N)[C@H]1O[C@@H](N)[C@H]1F | 59.8 ± 0.7 |  |
| C=C(/C=C\F)C(N)NC=O | 59.9 ± 0.7 |  |

Start: C=C(Br)C(=O)NCC

| product | barrier (kcal/mol) | kind |
|---|---|---|
| C=C(Br)/C(O)=N\CC | 50.6 ± 0.6 | [1,3] hydrogen shift |
| CCNC1=C(Br)CO1 | 63.3 ± 0.6 | ring closure (ring of 4) |
| C=C.C=C(Br)C(=N)O | 66.4 ± 0.6 | loss of ethylene |
| C=CBr.CCN=C=O | 82.2 ± 0.6 |  |
| C=C.C=C(Br)C(N)=O | 90.9 ± 0.6 | loss of ethylene |

Start: CC(C)[C@]1(C)OCCC[C@@H]1C

| product | barrier (kcal/mol) | kind |
|---|---|---|
| C=C(C(C)C)C(C)CCCO | 69.6 ± 0.4 |  |

Start: CCC1(OC)OCCS1

| product | barrier (kcal/mol) | kind |
|---|---|---|
| C/C=C(\OC)OCCS | 48.1 ± 0.6 |  |
| C/C=C(/OC)OCCS | 51.9 ± 0.6 |  |
| C/C=C(\OC)SCCO | 66.2 ± 0.6 |  |
| C/C=C(/OC)SCCO | 67.7 ± 0.6 |  |
| CCC(=O)SCCOC | 74.5 ± 0.6 |  |
| C=COC(S)(CC)OC | 81.3 ± 2.1 |  |
| COC1(C)CSCCO1 | 87.0 ± 0.6 |  |
| C=O.CCC1OCCS1 | 87.7 ± 2.1 | loss of formaldehyde |

Start: N#C[C@](F)(Br)[C@H](N)CC=S

| product | barrier (kcal/mol) | kind |
|---|---|---|
| N=C=C(F)Br.N=CCC=S | 61.1 ± 0.7 |  |
| N/C=C/C=S.N=C=C(F)Br | 61.2 ± 0.7 |  |
| N#C[C@](F)(Br)[C@H](N)/C=C\S | 63.5 ± 0.7 | [1,3] hydrogen shift |
| F.N#C/C(Br)=C(/N)CC=S | 71.1 ± 0.7 | loss of hydrogen fluoride |
| N=C1SC=C[C@@H](N)[C@@]1(F)Br | 72.0 ± 0.9 |  |
| N#C[C@](Br)(CC=S)[C@@H](N)F | 78.1 ± 0.8 |  |
| N=C1N[C@H](CC=S)[C@@]1(F)Br | 86.7 ± 0.7 |  |

Start: O=C(NO)/C(O)=C\O

| product | barrier (kcal/mol) | kind |
|---|---|---|
| O=C([NH2+]O)/C(O)=C\[O-] | 19.1 ± 0.6 | [1,5] hydrogen shift |
| O=C1[C@H](O)[C@]1(O)NO | 62.2 ± 0.6 |  |
| O=CC(O)C(=O)NO | 67.0 ± 0.6 | [1,3] hydrogen shift |
| O=C(CO)C(=O)NO | 72.5 ± 0.6 | [1,3] hydrogen shift |